Isomers by computed energy, kJ/mol (gas phase, no zero-point energy; best shapes found; ±2 kJ/mol)

O=CCC1(O)C=N1 < O=CCC1=NC1O < C=C(CC=O)N=O < O=CCC1=CN1O
0, 1, 86, 236

---

CC(=O)O/C=C\C#[N+][B-](F)(F)F < C=C(O)O/C=C\C#[N+][B-](F)(F)F < CC(=O)/[O+]=C/C#CN[B-](F)(F)F < CC1=[O+]C(=C=N[B-](F)(F)F)CO1
0, 112, 140, 208

---

CC1(N)CCCSS1 < CCCSSC(C)=N < CC(=N)CCCSS < C/C(N)=C\CCSS < CC(N)(S)CCC=S < C=CCC(C)(N)[SH]=S
0, 40, 63, 79, 107, 165

---

C=P(C)(F)CCO < CCOP(C)CF < CP(CF)CCO < C[PH]1(CF)CCO1
0, 19, 53, 126

---

NS(=O)(=O)Cc1ccc(Cl)cc1 < O=S1(=O)CC2=CC=C(Cl)CC2N1 < N=S(=O)(O)Cc1ccc(Cl)cc1 < NS(=O)(=O)[C@H]1[C@@H]2C=C(Cl)C=C[C@@H]21 < NS(=O)(O)=Cc1ccc(Cl)cc1 < N=S1(=O)CC2C=CC(Cl)=CC2O1
0, 103, 107, 152, 191, 238

---

C/C(F)=C\OC=O < C=C(F)COC=O < O=CCC(F)C=O < OC1CC(F)=CO1 < O=CC/C(F)=C\O < O=C[C@@]1(F)C[C@@H]1O
0, 1, 9, 33, 45, 87

---

C[C@@H]1CC[C@@](N)(S)[C@H](C)O1 < CC[C@@H](C)O[C@@H](C)C(N)=S < C[C@@H]1CC[C@@]([NH3+])([S-])[C@H](C)O1
0, 3, 74

---

NS(=O)(=O)CCCl < N=S(=O)(O)CCCl < NS(=O)(O)=CCCl
0, 105, 189

---

C=C1N=C(C)CC1(C)C < C=C1CC(C)(C)C(C)=N1 < CC1=N[C@@]2(C)C[C@@]2(C)C1
0, 2, 36

---

C[C@H]1C2=C(Cl)C=C(O)O[C@H]21 < CC1C(=O)/C1=C(Cl)\C=C\O < C[C@H]1C2=C(Cl)C=CO[C@@]21O < C=CC1=C=C(Cl)CC(O)O1 < C[C@@H]1C2=C1C(Cl)=C[C@@H](O)O2
0, 15, 21, 35, 84